Loss of hydrogen sulfide, calculated (electronic energies, gas phase; products apart; closed-shell steps only; machine-learned potential, ±0.6 kcal/mol)

(reaction energy; kcal/mol)
- CC/C(NC)=C(\C)CS → C=C(C)/C(CC)=N/C.S: 13.2
- C/C(N)=N/C(C)S → C/C=N/C(C)=N.S: 21.8
- CC1=CC(C)(S)PN1 → Cc1cc(C)p[nH]1.S: -7.6
- C#CC(O)(S)SCN → C#CC(=O)SCN.S: -0.3
- C=C(S)/C(C)=C\NC → C=C=C(C)/C=N/C.S: 27.8
- CC1=CC(C)(S)PN1 → C=C1C=C(C)NP1.S: 17.6
- O/N=C(/C(S)S)N1NO1 → O/N=C(/C=S)N1NO1.S: 15.0
- O[C@H]1C[C@@](O)(S)BNP1 → O=C1BNPC(O)C1.S: 14.7
- O[C@H]1C[C@@](O)(S)BNP1 → OC1=CC(O)PNB1.S: 16.5
- C/C(N)=N/C(C)S → C=C/N=C(/C)N.S: 21.9